Computed reactions and their energies (gas phase, electronic energies; reactants and products apart; closed-shell steps only; machine-learned potential)

From N#CC(N)=S
- N#CC(=N)S: energy change +47 ± 1 kJ/mol
- N=C=S.[C-]#[NH+]: energy change +122 ± 1 kJ/mol
- C#N.N=C=S: energy change +58 ± 1 kJ/mol
- N=C1SC1=N: energy change +141 ± 1 kJ/mol

From CCC1=CCC1O
- C=C/C(=C/O)CC: energy change -47 ± 1 kJ/mol
- CC[C@]12CC[C@H]1O2: energy change +38 ± 1 kJ/mol
- CC=C=CCCO: energy change +26 ± 1 kJ/mol
- C/C=C(\C=O)CC: energy change -80 ± 1 kJ/mol
- CCC1=CC=C1.O: energy change +203 ± 1 kJ/mol

From C=C(C)C(C)(CCBr)SCC
- Br.C=CC(C)(SCC)C(=C)C: energy change +92 ± 3 kJ/mol

From CCC(Br)C(=O)C(C)C
- Br.C/C=C/C(=O)C(C)C: energy change +76 ± 3 kJ/mol
- Br.C/C=C\C(=O)C(C)C: energy change +84 ± 3 kJ/mol
- C=C.CC(C)/C(O)=C\Br: energy change +171 ± 3 kJ/mol
- C=C.CC(C)/C(O)=C/Br: energy change +151 ± 3 kJ/mol
- CC/C(Br)=C(\O)C(C)C: energy change +52 ± 3 kJ/mol
- CCC(Br)C(O)=C(C)C: energy change +43 ± 3 kJ/mol
- C=CC.CCC(Br)C=O: energy change +131 ± 3 kJ/mol

From CC1=C2[C-]3C(Cl)C(C=O)[N+]123
- CC1=C2OC=CC(Cl)C2=N1: energy change -311 ± 3 kJ/mol
- CC1=N[C@H](C=O)[C@@H](Cl)C#C1: energy change -290 ± 3 kJ/mol
- CC#CC1=N[C@H](C=O)[C@H]1Cl: energy change -376 ± 3 kJ/mol

From CBOC(O)=C=N
- CBOC(=O)C=N: energy change -159 ± 2 kJ/mol
- C[B-]12OC1(C#[NH+])O2.[H][H]: energy change +9 ± 2 kJ/mol
- CBO.N=C=C=O: energy change +63 ± 2 kJ/mol
- CBOC(=O)C#N.[H][H]: energy change -53 ± 2 kJ/mol
- CBOC1(O)C=N1: energy change +2 ± 2 kJ/mol

From C=N[C@H](Cl)[C@H](N)[C@@H](C)Cl
- C/N=C\Cl.CC(Cl)C=N: energy change +72 ± 3 kJ/mol
- C/N=C/Cl.CC(Cl)C=N: energy change +82 ± 3 kJ/mol
- C=NC(Cl)C(=N)CC.Cl: energy change +52 ± 3 kJ/mol
- C/C(Cl)=C\N.C/N=C\Cl: energy change +79 ± 3 kJ/mol
- C=NC(Cl)C=N.CCCl: energy change +92 ± 3 kJ/mol

From BrCC#CC1CO1
- O=CCC#CCBr: energy change -98 ± 2 kJ/mol
- Br.C=C=C=C1CO1: energy change +139 ± 2 kJ/mol
- BrCC1=C=CCO1: energy change +46 ± 2 kJ/mol
- OCC=C=C=CBr: energy change -19 ± 2 kJ/mol
- CC(=O)C#CCBr: energy change -118 ± 2 kJ/mol

From C=CC(C)(C)C(F)C=O
- CC(C)=CCO/C=C\F: energy change +80 ± 3 kJ/mol
- CC(C)=CCO/C=C/F: energy change +81 ± 3 kJ/mol
- C[C@H]1C(C)(C)[C@]1(F)C=O: energy change +5 ± 3 kJ/mol
- CC1OC=C(F)C1(C)C: energy change -11 ± 3 kJ/mol
- C=C=C(C)C.O/C=C\F: energy change +173 ± 3 kJ/mol
- CC=C(C)C.O=C=CF: energy change +151 ± 3 kJ/mol
- C=CC(C)(C)C=C=O.F: energy change +42 ± 3 kJ/mol
- C[C@H]1C(=O)[C@@H](F)C1(C)C: energy change -26 ± 3 kJ/mol

From C=C1COPC1(C)C
- CC1(C)P2OCC21C: energy change +37 ± 2 kJ/mol
- C=C(C=O)C(C)(C)P: energy change +66 ± 2 kJ/mol

From C[C@H]1[C@H](Cl)/C(=C/O)[C@]1(C)F
- CC1=C(C=O)[C@@H](Cl)[C@@H]1C.F: energy change +35 ± 3 kJ/mol
- CC1=C(C)C(Cl)/C1=C/O.F: energy change +63 ± 3 kJ/mol
- C.C[C@@H]1C(F)=C(C=O)[C@H]1Cl: energy change +78 ± 3 kJ/mol

From C=C(O)C(O)Br.C=NC(=S)Cl
- O=C(CCNC(=S)Cl)C(O)Br: energy change -195 ± 3 kJ/mol
- O[C@H](Br)[C@]1(O)CCN=C(Cl)S1: energy change -179 ± 3 kJ/mol
- C=C(OC/N=C(\S)Cl)C(O)Br: energy change -59 ± 3 kJ/mol
- C=NC(S)(Cl)C/C(O)=C(\O)Br: energy change -73 ± 3 kJ/mol